Hydrogen shift, calculated (electronic energies, gas phase; closed-shell steps only)

(barrier, reaction energy; kcal/mol)
- C/C(F)=C1/CSC=N1 → C/C(F)=C1/C=[S+]C[N-]1: 90.2 ± 0.6, +48.0 ± 2.1
- CC1CNC1=S → CC1=C([S-])[NH2+]C1: 83.0 ± 0.4, +29.9 ± 0.4
- CC1(N)NCCN1 → CC1(N)N[CH-]C[NH2+]1: 79.2 ± 0.5, +66.7 ± 0.5
- CN1CCC12CS2 → C[NH+]1CCC12[CH-]S2: 69.0 ± 0.5, +57.8 ± 0.5
- [CH2+]C=C1CCCC1 → C=CC1C[CH+]CC1: 40.5 ± 0.3, +22.2 ± 0.3
- CCC1=C(Cl)NCO1 → CCC1OC=[NH+][C-]1Cl: 65.5 ± 0.6, +33.1 ± 0.6
- CN1CC=NC(=O)C1 → C[N+]1=CC([O-])=NCC1: 62.4 ± 0.6, +22.9 ± 0.6
- NC1=CC(F)(F)CC1=S → [NH2+]=C1CC(F)(F)C=C1[S-]: 78.4 ± 0.7, +13.1 ± 0.7
- CC1(S)CNNCN1 → CC1(S)C[NH2+]N[CH-]N1: 76.2 ± 0.6, +70.1 ± 0.6
- C[C@H]1C[C@]2(Cl)NCC[C@]2(C)O1 → C[C@H]1C[C@]2(Cl)[NH2+]C[CH-][C@]2(C)O1: 81.8 ± 0.8, +75.1 ± 0.8